Computed reactions and their energies (gas phase, no zero-point energy; reactants and products apart; closed-shell steps only)

reactant: CO/C=C/CP.[SiH3]C1C=CN1
product: CO[C@H](/C=C/P)[C@@H]1CN[C@H]1[SiH3]
reaction energy: -25.0 ± 0.8 kcal/mol

reactant: CO/C=C/CP.[SiH3]C1C=CN1
product: CO/C=C/CP[C@H]1C[C@H]([SiH3])N1
reaction energy: -27.7 ± 0.8 kcal/mol

reactant: CO/C=C/CP.[SiH3]C1C=CN1
product: COC[C@H](CP)N1C=C[C@H]1[SiH3]
reaction energy: -18.6 ± 0.8 kcal/mol

* * *

reactant: F[B-](F)(F)[NH2+]COc1ccccc1
product: O=C[NH2+][B-](F)(F)F.c1ccccc1
reaction energy: 9.4 ± 0.9 kcal/mol

* * *

reactant: CC1N=C2CN=C21
product: [C-]#[N+]C[C]/N=C\C
reaction energy: -39.0 ± 0.7 kcal/mol

reactant: CC1N=C2CN=C21
product: C=C=NC(C)C#N
reaction energy: -78.7 ± 0.7 kcal/mol

reactant: CC1N=C2CN=C21
product: CC=C=NCC#N
reaction energy: -76.6 ± 0.7 kcal/mol

reactant: CC1N=C2CN=C21
product: [C-]#[N+]C(C)[C]N=C
reaction energy: -34.7 ± 0.7 kcal/mol

* * *

reactant: C=C1SC1CBr.C=CSF
product: FSC1CC[C-]2C(CBr)[S+]21
reaction energy: 8.8 ± 0.7 kcal/mol

* * *

reactant: COC1=NC(C)=C(N)[SiH]1C
product: [C-]#[N+]/C(C)=C(/N)[SiH](C)OC
reaction energy: -10.8 ± 0.7 kcal/mol

reactant: COC1=NC(C)=C(N)[SiH]1C
product: COC1(C)N=C(C)C(N)=[SiH]1
reaction energy: 37.2 ± 0.7 kcal/mol

* * *

reactant: C=C(C)SCN=O
product: CC1=[S+]CN([O-])C1
reaction energy: 19.3 ± 2.1 kcal/mol

reactant: C=C(C)SCN=O
product: C=NOCC(C)=S
reaction energy: -8.1 ± 0.5 kcal/mol

reactant: C=C(C)SCN=O
product: C=C1CONCS1
reaction energy: -11.5 ± 0.5 kcal/mol